Retro-[4+2] cycloaddition, calculated barrier and reaction energy (gas phase, no zero-point energy; products apart; closed-shell steps only)

barrier, reaction energy in eV
- Nc1on(F)osc1N → NC(=O)C(N)=S.O=NF: 0.03 ± 0.03, -3.67 ± 0.03
- ClC1=C2NOCC12 → C=O.N=C1C=C1Cl: 0.35 ± 0.02, -1.43 ± 0.02
- CC1=C(O)NOCC1 → C=C(C)C(=N)O.C=O: 0.99 ± 0.02, -0.74 ± 0.02
- C=C1OCC2=C(CC2)O1 → C=C1CCC1=O.C=C=O: 1.29 ± 0.02, -0.06 ± 0.02
- ClC1=C=CCCO1 → C=CC#CCl.C=O: 1.85 ± 0.02, 0.55 ± 0.02
- CC1=C[C@H]2CC[C@]1(O)[C@H]2C → C=C.CC1=C(O)C(C)C=C1: 2.11 ± 0.02, 1.31 ± 0.02
- ClC1=NC(Cl)CCO1 → C=C.O=C(Cl)/N=C/Cl: 2.15 ± 0.03, 1.19 ± 0.02
- ClC1=NC(Cl)CCO1 → C=C.O=C(Cl)/N=C\Cl: 2.20 ± 0.02, 1.10 ± 0.02
- CC[C@H]1[C@@H](C)N=CN(C)N1C → C/C=N/C=N/C.CC/C=N\C: 2.20 ± 0.03, 0.72 ± 0.03
- CC1C=NCC=C1CBr → C#N.C=C/C(=C/C)CBr: 2.26 ± 0.03, 1.07 ± 0.03
- P[C@]12C=C=CN[C@H]1C2 → C#CC=N.PC1=CC1: 2.53 ± 0.03, 1.47 ± 0.02
- N#CC1=CCCCC1 → C=C.C=CC(=C)C#N: 2.93 ± 0.02, 2.05 ± 0.02